Loss of acetaldehyde, calculated barrier and reaction energy (gas phase, electronic energies; products apart, ions in contact; closed-shell steps only; machine-learned potential)

barrier, reaction energy in kcal/mol
- CC(=O)CCC(C#N)C(F)F → C=CC(C#N)C(F)F.CC=O: 91.3 ± 0.8, +32.7 ± 0.8
- COC(C)CC#CO → C=C=C(C)O.CC=O: 86.4 ± 0.3, -7.0 ± 0.4
- COC[C@H](C)[C@H](C)O → CC=O.CCCOC: 91.3 ± 0.3, +16.0 ± 0.3
- CCC(C)(Cl)C(C)=O → C=C(Cl)CC.CC=O: 86.8 ± 0.6, +29.9 ± 0.6
- CCOC/C(C)=C\NC → C=C(C)CNC.CC=O: 48.9 ± 0.7, +8.3 ± 0.6
- CC(O)N(O)C(C)(C)S → CC(C)(S)NO.CC=O: 70.8 ± 0.7, +12.5 ± 0.6
- CC(=O)C(C)C#N → C=CC#N.CC=O: 81.7 ± 0.5, +29.5 ± 0.5
- C=C(C)C(Cl)(Cl)OCC → CC(C)=C(Cl)Cl.CC=O: 55.2 ± 0.6, +8.0 ± 0.6
- CCOC(F)(C=O)/C=C\N → CC=O.N/C=C\C(F)=C/O: 59.1 ± 0.7, +18.6 ± 0.7
- CC(=O)OCC(C#N)CO → CC=O.N#CC(C=O)CO: 78.2 ± 0.7, +31.3 ± 0.7
- CCO[N+](=O)[O-] → CC=O.O=NO: 46.5 ± 0.5, -18.0 ± 0.4
- CCOS(=O)(=O)[O-] → CC=O.O=[SH](=O)[O-]: 81.7 ± 0.5, +13.0 ± 0.5